Lowest calculated barriers found (gas phase, electronic energies; closed-shell steps only; ±2 kJ/mol)

Start: N#C/N=C(/C=O)CN
1. N=C1N=C(C=O)CN1; Ea = 276 kJ/mol; ΔE = -75 kJ/mol